Calculated start, saddle point and product (gas phase, electronic energies; ±0.7 kcal/mol)

CC(C)C(C#N)CC(N)=S → CC(C)C(C#N)CC(=N)S ([1,3] hydrogen shift)

Reactant (Å):
C 2.16 -0.46 -0.49
C 0.97 -0.89 0.37
C 0.76 -2.39 0.27
C -0.31 -0.15 -0.06
C -1.45 -0.59 0.76
N -2.33 -0.87 1.45
C -0.21 1.39 0.04
C -1.40 2.07 -0.60
N -2.44 2.28 0.21
S -1.39 2.49 -2.19
H 2.44 0.58 -0.34
H 1.94 -0.61 -1.55
H 3.02 -1.07 -0.24
H 1.16 -0.62 1.41
H -0.07 -2.73 0.88
H 1.66 -2.92 0.60
H 0.56 -2.68 -0.76
H -0.53 -0.40 -1.10
H 0.68 1.72 -0.49
H -0.12 1.67 1.09
H -3.29 2.63 -0.19
H -2.48 1.85 1.13

Transition state (Å), 40.3 kcal/mol above it:
C 2.16 -0.47 -0.47
C 0.97 -0.90 0.39
C 0.77 -2.41 0.28
C -0.31 -0.16 -0.03
C -1.44 -0.61 0.80
N -2.31 -0.93 1.50
C -0.20 1.37 0.09
C -1.43 2.05 -0.43
N -2.52 2.29 0.23
S -1.67 2.57 -2.05
H 2.43 0.57 -0.32
H 1.94 -0.62 -1.53
H 3.03 -1.08 -0.22
H 1.17 -0.65 1.43
H -0.06 -2.76 0.90
H 1.67 -2.93 0.61
H 0.58 -2.70 -0.75
H -0.54 -0.42 -1.07
H 0.66 1.71 -0.48
H -0.05 1.63 1.14
H -2.93 2.76 -1.01
H -2.62 2.00 1.20

Product (Å), at +13.0 kcal/mol:
C 2.10 -0.43 -0.54
C 0.96 -0.91 0.36
C 0.77 -2.42 0.19
C -0.35 -0.17 0.05
C -1.43 -0.68 0.90
N -2.26 -1.06 1.61
C -0.25 1.36 0.25
C -1.51 2.06 -0.20
N -2.52 2.36 0.51
S -1.51 2.41 -1.93
H 2.36 0.61 -0.37
H 1.82 -0.54 -1.59
H 2.99 -1.03 -0.37
H 1.22 -0.70 1.40
H -0.02 -2.80 0.84
H 1.69 -2.94 0.44
H 0.52 -2.65 -0.84
H -0.63 -0.37 -0.99
H 0.59 1.73 -0.32
H -0.08 1.57 1.31
H -2.77 2.86 -1.95
H -2.38 2.06 1.48

Bond lengths, start to saddle to product (Å; atoms in order): N9–H21 1.01, 1.39, 2.53; S10–H21 2.76, 1.65, 1.34